Isomers, calculated energies in kcal/mol (electronic energies, gas phase; best shapes found; ±0.6 kcal/mol)

F[SiH](Cl)/C=C1\COC(=S)O1  0.0
C=C1OC(=S)O[C@H]1[Si@H](F)Cl  6.9
F[Si@H](Cl)[C@]12C[C@H]1OC(=S)O2  17.0
O=C(S)O[C@@H]1C=C1[Si@H](F)Cl  27.4
OC(=S)O[C@@H]1C=C1[Si@H](F)Cl  31.8
O=C(S)OC1([SiH](F)Cl)C=C1  32.3
CC1OC(=S)O/C1=[Si](/F)Cl  37.8
OC(=S)OC1([SiH](F)Cl)C=C1  40.8

O=C/C=C(\F)Br  0.0
FC1=COC1Br  31.2
F[C@]1(Br)[C@H]2O[C@H]21  57.9
F[C@H]1[C@@H]2O[C@]12Br  60.4

N#C/N=C1\CCN=C1Br  0.0
N=C=NC1=CCN=C1Br  3.9
N#CNC1=C(Br)N=CC1  4.5
N=C=NC1=C(Br)N=CC1  7.9
C/C=N\C(Br)=C=NC#N  42.2

CC(=O)n1nccc1Cl  0.0
O=CCn1nccc1Cl  14.0
Clc1ccnn1C1CO1  34.5
O=CCC1(Cl)C=CN=N1  37.1
Cl[C@]12C=CN3[C@H](CO1)N32  59.0